Substituent effects on [R]c1ccco1, calculated (gas phase, no zero-point energy; closed-shell steps only; lowest routes found; machine-learned potential)

R = carbamoyl: NC(=O)c1ccco1 → NC(=O)C=C=CC=O

| R | barrier (kcal/mol) | reaction energy (kcal/mol) |
|---|---|---|
| silyl | 85.5 ± 0.4 | 26.6 ± 0.5 |
| dimethylphosphoryl | 87.5 ± 0.6 | 28.2 ± 0.6 |
| dihydroxyboryl | 87.6 ± 0.6 | 28.5 ± 0.6 |
| acetyl | 89.8 ± 0.3 | 29.8 ± 0.4 |
| bromo | 90.2 ± 0.4 | 27.5 ± 0.4 |
| allyl | 90.6 ± 0.3 | 29.7 ± 0.3 |
| fluoromethyl | 90.8 ± 0.5 | 32.1 ± 0.5 |
| chloromethyl | 90.9 ± 0.5 | 29.6 ± 0.5 |
| carbamoyl | 91.5 ± 0.6 | 30.5 ± 0.6 |
| isopropenyl | 92.8 ± 0.3 | 29.1 ± 0.3 |
| carboxy | 92.9 ± 0.3 | 29.3 ± 0.4 |
| vinyl | 93.0 ± 0.3 | 29.8 ± 0.3 |
| cyano | 94.2 ± 0.5 | 29.9 ± 0.5 |
| fluoro | 97.5 ± 0.4 | 32.4 ± 0.4 |